Computed barriers for different R in [R]C=NC with hydrogen cyanide (addition) (gas phase, no zero-point energy; relative to separate molecules; lowest routes found; from a machine-learned potential, ±0.5 kcal/mol)

R = cyano: C#N.C/N=C/C#N → C=NC(C#N)N=C

barrier, reaction energy (kcal/mol)
R = trimethylsilyl, 39.4, -3.3
R = ethyl, 39.8, -0.7
R = chloromethyl, 40.0, -1.7
R = aminomethyl, 40.0, -1.0
R = tert-butyl, 40.2, 0.1
R = H, 40.6, -1.7
R = formyl, 41.6, 2.0
R = cyano, 42.0, 0.7
R = 2-furyl, 42.5, 4.0
R = isopropyl, 43.2, 0.0
R = 2-hydroxyethyl, 43.9, 2.3